Calculated reactions (gas phase, electronic energies; relative to the pair in contact; products in contact; from a machine-learned potential)

reactant: FCC[CH2:1][Cl:2].[Br-:3]
product: FCC[CH2:1][Br:3].[Cl-:2]
bonds: broken C1–Cl2; formed C1–Br3
barrier: 88 ± 2 kJ/mol
reaction energy: +23 ± 2 kJ/mol

reactant: FC[CH2:1][CH2:2][Cl:3].[Br-:4]
product: FC[CH:1]=[CH2:2].[BrH:4].[Cl-:3]
bonds: broken C1–H5, C2–Cl3; formed H5–Br4
barrier: 158 ± 2 kJ/mol
reaction energy: +127 ± 2 kJ/mol

reactant: ClCC[CH2:1][F:2].[Br-:3]
product: ClCC[CH2:1][Br:3].[F-:2]
bonds: broken C1–F2; formed C1–Br3
barrier: 161 ± 2 kJ/mol
reaction energy: +115 ± 2 kJ/mol

* * *

reactant: C[CH:1](OC(F)(F)F)[Cl:2].C[S-:3]
product: C[CH:1](OC(F)(F)F)[S:3]C.[Cl-:2]
bonds: broken C1–Cl2; formed C1–S3
barrier: 58 ± 3 kJ/mol
reaction energy: -125 ± 3 kJ/mol

reactant: C[CH:1](Cl)[O:2]C(F)(F)F.C[S-:3]
product: C[CH:1](Cl)[S:3]C.FC(F)(F)[O-:2]
bonds: broken C1–O2; formed C1–S3
barrier: 89 ± 3 kJ/mol
reaction energy: -124 ± 3 kJ/mol

reactant: C[S-:4].FC(F)(F)[O:3][CH:2](Cl)[CH3:1]
product: C[SH:4].Cl[CH:2]=[CH2:1].FC(F)(F)[O-:3]
bonds: broken C1–H5, C2–O3; formed H5–S4
barrier: 112 ± 3 kJ/mol
reaction energy: -34 ± 3 kJ/mol

* * *

reactant: CC[CH:1](C)[Cl:2].C[S-:3]
product: CC[CH:1](C)[S:3]C.[Cl-:2]
bonds: broken C1–Cl2; formed C1–S3
barrier: 56 ± 2 kJ/mol
reaction energy: -116 ± 2 kJ/mol

reactant: CC[CH:2]([CH3:1])[Cl:3].C[S-:4]
product: CC[CH:2]=[CH2:1].C[SH:4].[Cl-:3]
bonds: broken C1–H5, C2–Cl3; formed H5–S4
barrier: 140 ± 2 kJ/mol
reaction energy: -47 ± 2 kJ/mol

reactant: CC[CH:2](Cl)[CH3:1].C[S-:3]
product: CC[CH-:2]Cl.C[S:3][CH3:1]
bonds: broken C1–C2; formed C1–S3
barrier: 276 ± 2 kJ/mol
reaction energy: +202 ± 2 kJ/mol

* * *

reactant: C#C[CH2:1][CH2:2][Cl:3].C=C[O-:4]
product: C#C[CH:1]=[CH2:2].C=C[OH:4].[Cl-:3]
bonds: broken C1–H5, C2–Cl3; formed H5–O4
barrier: 46 ± 2 kJ/mol
reaction energy: -97 ± 2 kJ/mol

reactant: C=C[O-:2].ClCCC#[CH:1]
product: C=C[OH:2].ClCCC#[C-:1]
bonds: broken C1–H3; formed H3–O2
barrier: 49 ± 2 kJ/mol
reaction energy: +46 ± 2 kJ/mol

reactant: C#CC[CH2:1][Cl:2].C=C[O-:3]
product: C#CC[CH2:1][O:3]C=C.[Cl-:2]
bonds: broken C1–Cl2; formed C1–O3
barrier: 59 ± 2 kJ/mol
reaction energy: -97 ± 2 kJ/mol

reactant: C#C[CH2:1][CH2:2][Cl:3].[O-]C=[CH2:4]
product: C#C[CH:1]=[CH2:2].O=C[CH3:4].[Cl-:3]
bonds: broken C1–H5, C2–Cl3; formed H5–C4
barrier: 84 ± 2 kJ/mol
reaction energy: -99 ± 2 kJ/mol

reactant: C#[C:1]CCCl.C=C[O-:2]
product: [CH-]=[C:1](CCCl)[O:2]C=C
bonds: formed C1–O2
barrier: 102 ± 2 kJ/mol
reaction energy: +92 ± 2 kJ/mol

reactant: C=C[O-:2].ClCCC#[CH:1]
product: C=C[O:2]/[CH:1]=[C-]\CCCl
bonds: formed C1–O2
barrier: 110 ± 2 kJ/mol
reaction energy: +95 ± 2 kJ/mol

* * *

reactant: CC#C[CH:1](C)Cl.O[O-:2]
product: C[C-]=C=[C:1](C)Cl.O[OH:2]
bonds: broken C1–H3; formed H3–O2
barrier: 13 ± 2 kJ/mol
reaction energy: +6 ± 2 kJ/mol

reactant: C[CH:1](C#C[CH3:3])[Cl:2].O[O-:4]
product: C[CH:1]=C=C=[CH2:3].O[OH:4].[Cl-:2]
bonds: broken C1–Cl2, C3–H5; formed H5–O4
barrier: 26 ± 2 kJ/mol
reaction energy: -73 ± 2 kJ/mol

reactant: C[CH:1](C#[C:3]C)[Cl:2].O[O-:4]
product: C[CH:1]=C=[C:3](C)[O:4]O.[Cl-:2]
bonds: broken C1–Cl2; formed C3–O4
barrier: 34 ± 2 kJ/mol
reaction energy: -164 ± 2 kJ/mol

reactant: CC#[C:1]C(C)Cl.O[O-:2]
product: C/[C-]=[C:1](/C(C)Cl)[O:2]O
bonds: formed C1–O2
barrier: 47 ± 2 kJ/mol
reaction energy: -5 ± 2 kJ/mol

* * *

reactant: F[C:1](F)(c1ccc(CCCl)cc1)[F:2].[OH+]=[CH2:3]
product: F[C+:1](F)c1ccc(CCCl)cc1.O[CH2:3][F:2]
bonds: broken C1–F2; formed F2–C3
barrier: 71 ± 4 kJ/mol
reaction energy: +21 ± 4 kJ/mol

* * *

reactant: CC(=O)[O-:3].C[CH:1](C=O)[Cl:2]
product: CC(=O)[O:3][CH:1](C)C=O.[Cl-:2]
bonds: broken C1–Cl2; formed C1–O3
barrier: 56 ± 3 kJ/mol
reaction energy: -46 ± 3 kJ/mol

reactant: CC(=O)[O-:2].C[CH:1](Cl)C=O
product: C/[C:1](Cl)=C\[O-].CC(=O)[OH:2]
bonds: broken C1–H3; formed H3–O2
barrier: 64 ± 3 kJ/mol
reaction energy: +63 ± 3 kJ/mol

reactant: CC(Cl)[CH:1]=[O:2].[O-]C([CH3:3])=[O:4]
product: C[C@H](Cl)[C@H:1]([OH:2])[O:4]C([O-])=[CH2:3]
bonds: broken C3–H5; formed C1–O4, O2–H5
barrier: 131 ± 3 kJ/mol
reaction energy: +102 ± 3 kJ/mol

* * *

reactant: CC(Cl)C#[CH:1].N#C[CH2-:2]
product: CC(Cl)C#[C-:1].N#C[CH3:2]
bonds: broken C1–H3; formed H3–C2
barrier: 27 ± 2 kJ/mol
reaction energy: -29 ± 2 kJ/mol

reactant: C#C[CH:1](C)Cl.N#C[CH2-:2]
product: N#C[CH3:2].[CH-]=C=[C:1](C)Cl
bonds: broken C1–H3; formed H3–C2
barrier: 32 ± 2 kJ/mol
reaction energy: -7 ± 2 kJ/mol

reactant: C#C[CH:1](C)[Cl:2].N#C[CH2-:3]
product: C#C[CH:1](C)[CH2:3]C#N.[Cl-:2]
bonds: broken C1–Cl2; formed C1–C3
barrier: 35 ± 2 kJ/mol
reaction energy: -245 ± 2 kJ/mol

reactant: C#[C:1]C(C)Cl.N#C[CH2-:2]
product: [CH-]=[C:1](C(C)Cl)[CH2:2]C#N
bonds: formed C1–C2
barrier: 38 ± 2 kJ/mol
reaction energy: -67 ± 2 kJ/mol

reactant: C[CH:1](C#[CH:3])[Cl:2].N#C[CH2-:4]
product: C[CH:1]=C=[CH:3][CH2:4]C#N.[Cl-:2]
bonds: broken C1–Cl2; formed C3–C4
barrier: 43 ± 2 kJ/mol
reaction energy: -207 ± 2 kJ/mol

reactant: C#C[CH:2]([CH3:1])[Cl:3].N#C[CH2-:4]
product: C#C[CH:2]=[CH2:1].N#C[CH3:4].[Cl-:3]
bonds: broken C1–H5, C2–Cl3; formed H5–C4
barrier: 66 ± 2 kJ/mol
reaction energy: -165 ± 2 kJ/mol